[1,3] hydrogen shift: 25 computed examples (electronic energies, gas phase; closed-shell steps only; machine-learned potential)

barrier, reaction energy in kJ/mol
S/C=C1\C=NN=C(Cl)N1 | S=CC1C=NN=C(Cl)N1 | 260 ± 3 | 39 ± 3
C=C[C@H](OC(C)=O)[C@@H](C)O | C=C[C@H](OC(=C)O)[C@@H](C)O | 311 ± 2 | 114 ± 2
COC1(C)CN=C1O | COC1(C)CNC1=O | 202 ± 2 | -66 ± 2
N[SiH]1CC=C(F)C1 | [NH3+][SiH]1[CH-]C(F)=CC1 | 262 ± 2 | 213 ± 2
COC(F)C/C=C(/O)[SiH3] | COC(F)CCC(=O)[SiH3] | 245 ± 3 | -28 ± 3
CC1=NCOC(=N)C1(C)F | C=C1NCOC(=N)C1(C)F | 289 ± 3 | 22 ± 3
S=C=C1CCOC1 | S=CC1=COCC1 | 249 ± 2 | -60 ± 2
CCC(C=N)N(C)C | CC/C(=C\N)N(C)C | 294 ± 2 | 2 ± 2
C[C@H]1C[C@](N)(S)[C@@H]1O | C[C@H]1C[C@]([NH3+])([S-])[C@@H]1O | 126 ± 2 | 74 ± 2
C/C=C(\P)C(C)(F)CC | CCC(=P)C(C)(F)CC | 259 ± 3 | 0 ± 3
CC(=N)C(=O)CN | CC(=N)/C(O)=C\N | 285 ± 2 | 19 ± 2
COCO/N=C/C(C)=O | C=C(O)/C=N/OCOC | 308 ± 3 | 33 ± 3
CC1=NC(C)C(=C=O)C1 | CC1=NC(C)=C(C=O)C1 | 290 ± 3 | -46 ± 3
CC(Cl)=C=N | C=C(Cl)C=N | 286 ± 2 | -47 ± 1
CC(C)=C=C=CCN | CC(C)=C=C=[C-]C[NH3+] | 270 ± 2 | 256 ± 3
CC1([SiH3])NCC=C=C1N | CC1([SiH3])NCC=CC1=N | 120 ± 3 | -167 ± 3
CCC(C)(C)NC(C)(C)N | C[CH-]C(C)(C)[NH2+]C(C)(C)N | 297 ± 3 | 296 ± 3
CCC(O)=C=CN | CCC(=O)/C=C/N | 142 ± 2 | -131 ± 2
CCNC(=O)N(C)N | CC/N=C(/O)N(C)N | 212 ± 2 | 94 ± 2
COC(Cl)COC(N)=O | COC(Cl)COC(=N)O | 225 ± 3 | 89 ± 3
N=NC(=O)CCC1CO1 | N=[NH+]/C([O-])=C/CC1CO1 | 249 ± 3 | 83 ± 9
Cn1cc(O)cc1N | CN1C=C([O-])CC1=[NH2+] | 296 ± 2 | 83 ± 2
CCC/N=C(/N)C(C)Cl | CCCNC(=N)C(C)Cl | 193 ± 3 | -9 ± 3
CCNC(=O)N(C)N | CC/N=C(\[O-])[NH+](C)N | 193 ± 2 | 116 ± 2
COCO/N=C/C(C)=O | COCON=C=C(C)O | 272 ± 3 | 118 ± 3